Lowest calculated barriers found (gas phase, electronic energies; products apart; closed-shell steps only)

**BC#CC1(Cl)C=NOCN1C**

| product | barrier (eV) | reaction energy (eV) | kind |
|---|---|---|---|
| BC#C/C(Cl)=C\N=O.C=NC | 2.33 ± 0.03 | 1.81 ± 0.09 | retro-[4+2] cycloaddition |
| BC#C/C(Cl)=C/N=O.C=NC | 2.46 ± 0.03 | 1.85 ± 0.09 | retro-[4+2] cycloaddition |
| BC#C/C(Cl)=N/C.C#N.C=O | 2.46 ± 0.03 | 0.10 ± 0.03 |  |
| BC=C=C(Cl)/C=N\OCN=C | 2.54 ± 0.03 | 0.66 ± 0.03 |  |
| BC1=CCN2CON=CC12Cl | 3.35 ± 0.03 | -1.34 ± 0.03 |  |

**C/N=C(\C#CCN)CF**

| product | barrier (eV) | reaction energy (eV) | kind |
|---|---|---|---|
| C=NC(=C=CCN)CF | 1.90 ± 0.03 | 0.15 ± 0.03 | [1,5] hydrogen shift |
| C=NC(=C)C#CCN.F | 3.80 ± 0.03 | 0.44 ± 0.03 | loss of hydrogen fluoride |
| NCC1=C=C(CF)NC1 | 4.16 ± 0.03 | 0.50 ± 0.03 |  |

**C=C(O)/C(CC)=C(\N)Cl**

| product | barrier (eV) | reaction energy (eV) | kind |
|---|---|---|---|
| CC/C(C(=N)Cl)=C(/C)O | 1.03 ± 0.03 | -0.27 ± 0.03 | [1,5] hydrogen shift |
| C=C=C(CC)C(=N)Cl.O | 2.07 ± 0.03 | 0.97 ± 0.03 | loss of water |